Lowest calculated barriers found (gas phase, electronic energies; products apart; closed-shell steps only)

reactant: CC[Si@@H](Cl)[C@H](C)C(C)=O
product: CC[SiH](Cl)/C(C)=C(/C)O
reaction energy: 10.2 ± 0.6 kcal/mol
barrier: 59.1 ± 0.6 kcal/mol

reactant: CC[Si@@H](Cl)[C@H](C)C(C)=O
product: C=C(O)[C@@H](C)[Si@H](Cl)CC
reaction energy: 12.2 ± 0.6 kcal/mol
barrier: 68.2 ± 0.7 kcal/mol

reactant: CC[Si@@H](Cl)[C@H](C)C(C)=O
product: C/C=[Si](\Cl)CC.CC=O
reaction energy: 54.0 ± 0.6 kcal/mol
barrier: 69.0 ± 0.6 kcal/mol

reactant: CC[Si@@H](Cl)[C@H](C)C(C)=O
product: C=C[SiH](Cl)CC.CC=O
reaction energy: 32.8 ± 0.6 kcal/mol
barrier: 82.8 ± 0.7 kcal/mol

reactant: CC[Si@@H](Cl)[C@H](C)C(C)=O
product: C[C@H]1[Si@H](Cl)CC[C@@]1(C)O
reaction energy: 1.4 ± 0.6 kcal/mol
barrier: 85.4 ± 0.6 kcal/mol

reactant: CC[Si@@H](Cl)[C@H](C)C(C)=O
product: C=C=O.CC[SiH](Cl)CC
reaction energy: 29.8 ± 0.6 kcal/mol
barrier: 86.4 ± 0.6 kcal/mol

reactant: CC[Si@@H](Cl)[C@H](C)C(C)=O
product: C.CC[SiH](Cl)C(C)=C=O
reaction energy: 19.1 ± 0.6 kcal/mol
barrier: 88.8 ± 0.6 kcal/mol

* * *

reactant: CC1=CCC(=C=N)O1
product: CC(=O)C1CC1=C=N
reaction energy: 8.6 ± 0.6 kcal/mol
barrier: 58.6 ± 2.1 kcal/mol

reactant: CC1=CCC(=C=N)O1
product: CC1=CCC2(C=N2)O1
reaction energy: 5.5 ± 0.6 kcal/mol
barrier: 61.6 ± 0.6 kcal/mol

reactant: CC1=CCC(=C=N)O1
product: Cc1ccc(C=N)o1
reaction energy: -34.3 ± 0.6 kcal/mol
barrier: 65.1 ± 0.6 kcal/mol

reactant: CC1=CCC(=C=N)O1
product: CC1=[O+][C-](C#N)CC1
reaction energy: 11.1 ± 0.6 kcal/mol
barrier: 67.3 ± 0.6 kcal/mol

reactant: CC1=CCC(=C=N)O1
product: C=C1O[C@@]2(C=N)C[C@@H]12
reaction energy: 19.3 ± 0.6 kcal/mol
barrier: 80.1 ± 0.6 kcal/mol